Isomers by computed energy, kcal/mol (electronic energies, gas phase; best shapes found)

C=CC#CC(O)CC < CC=C=C=C(O)CC < C=C/C=C1/OC1CC < CCC=C=C=CCO < CC=C=C1[C@@H](C)[C@H]1O < CC=C=C1OC1CC
0.0, 1.6 ± 0.3, 2.3 ± 0.3, 9.5 ± 0.3, 17.1 ± 0.3, 19.4 ± 0.3

C=C(C)C=C=O < CC#CC(C)=O < CC(C)=C=C=O < CC1CC1=C=O < C=C(C)C#CO < CC1=C(C=O)C1
0.0, 9.9 ± 0.2, 13.0 ± 0.2, 19.8 ± 0.2, 31.9 ± 0.3, 32.5 ± 0.2

C[C@@H](CO)C(=O)[Si@@H](C)OCO < CC(C=O)CO[SiH2]COCO < CC(CO)C(=O)[SiH2]COCO < C/C(CO)=C(/O)[SiH2]COCO < C[C@@H]1CO[C@]1(O)[SiH2]COCO
0.0, 24.7 ± 0.8, 47.5 ± 0.8, 54.8 ± 0.8, 64.9 ± 0.8

CC1(F)CC(Br)=CO1 < C[C@@]1(F)C[C@@H](Br)C1=O < CC(F)CC(Br)=C=O < C=C(F)C/C(Br)=C/O < C[C@@]1(F)C[C@]1(Br)C=O
0.0, 10.0 ± 0.6, 14.5 ± 0.6, 15.0 ± 0.6, 18.2 ± 0.6

S=C1C=C(Br)OCC1 < C=C/C(S)=C\C(=O)Br < SC1=CC(Br)OC=C1 < SC1=CCOC(Br)=C1 < SC1=C[C@@]2(Br)O[C@H]2C1 < S[C@@]12C=CO[C@]1(Br)C2 < SC1=CCO[C]C1Br
0.0, 0.1 ± 0.6, 2.5 ± 0.6, 9.7 ± 0.6, 17.4 ± 0.6, 22.1 ± 0.6, 54.8 ± 0.6

CC1CP1N=C=O < C=CCPN=C=O < C=C/C=P/C(N)=O < C=CC[NH+]=P#C[O-] < C=CCP1=[NH+]C=1[O-] < C=CCOC1=PN1
0.0, 6.7 ± 0.5, 19.9 ± 0.5, 34.2 ± 0.5, 36.5 ± 0.5, 73.5 ± 0.5